Calculated reactions, lowest barriers found (electronic energies, gas phase; products apart)

Reactions of C=CC(SC)C(C)(C)P

| product | reaction energy (kcal/mol) | barrier (kcal/mol) | kind |
|---|---|---|---|
| C/C=C/C(C)(C)P.C=S | 24.1 ± 0.6 | 42.2 ± 0.6 |  |
| CS[C@H]1[C@H](C)PC1(C)C | -11.1 ± 0.6 | 54.8 ± 2.1 |  |
| CS/C=C\CPC(C)C | -5.2 ± 0.6 | 78.4 ± 0.6 |  |
| CSC1CCPC1(C)C | -22.2 ± 0.6 | 81.4 ± 0.6 |  |
| C.C=CC(SC)C(C)=P | 17.5 ± 0.6 | 88.6 ± 2.1 | loss of methane |